Loss of ethanol: 7 computed examples (gas phase, no zero-point energy; products apart; closed-shell steps only)

(reaction energy; kcal/mol)
CCO[C@H](C)[C@@H](O)F>>C/C=C(\O)F.CCO  19.0 ± 0.6
CCO[C@H](C)[C@@H](O)F>>C=CC(O)F.CCO  19.8 ± 0.6
CCC(N)(CS)CCO>>CCC(=N)CS.CCO  14.8 ± 0.6
C=CC(C)(C)OCC>>C=C=C(C)C.CCO  27.2 ± 0.3
CCOC1(O)CC1(C)C>>CC1(C)CC1=O.CCO  23.8 ± 0.4
CCO[C@](O)(S)O[C@H](Br)NC>>CCO.CNC(Br)OC(O)=S  7.6 ± 0.8
CCOC1(O)CC1(C)C>>CC1(C)C=C1O.CCO  46.4 ± 0.4